Computed activation energies (gas phase, no zero-point energy; relative to separate molecules; closed-shell steps only)

**CC1(N)CSCP1S**
  CC(=N)CSCPS   barrier 238 ± 2 kJ/mol
  CC1(S)CSCP1N   barrier 243 ± 2 kJ/mol
  CC(N)CSCP=S   barrier 274 ± 2 kJ/mol
  CC1=CSCP1S.N   barrier 288 ± 2 kJ/mol
  C=C1CSCP1S.N   barrier 301 ± 2 kJ/mol
  CSCP(S)C(C)=N   barrier 422 ± 2 kJ/mol

* * *

**C=CCC(=O)O/N=C/C(C)=O**
  C=CCC(=O)O.CC(=O)C#N   barrier 153 ± 3 kJ/mol
  C=CC=C=O.CC(=O)/C=N/O   barrier 290 ± 3 kJ/mol
  C=C/C=C(/O)O/N=C/C(C)=O   barrier 296 ± 3 kJ/mol

* * *

**C=CN[C@H](C)C[C@]1(C)CN1**
  C=CNC(C)C/C(C)=N/C   barrier 292 ± 3 kJ/mol
  C.C=CNC(C)CC1=NC1   barrier 445 ± 3 kJ/mol

* * *

**C=C(Cl)C/C=C/C(=O)Cl**
  C=C(Cl)CC=C=C=O.Cl   barrier 204 ± 3 kJ/mol
  ClC1=C[C@H]2C[C@@]2(Cl)CO1   barrier 229 ± 3 kJ/mol
  C=C(Cl)[C@H]1C[C@H]1C(=O)Cl   barrier 251 ± 3 kJ/mol
  ClC1=C[C@H]2C[C@]2(Cl)CO1   barrier 253 ± 3 kJ/mol
  C=C(Cl)/C=C/C=C(\O)Cl   barrier 301 ± 3 kJ/mol
  C#CC/C=C/C(=O)Cl.Cl   barrier 312 ± 3 kJ/mol
  C#CCl.C=CCC(=O)Cl   barrier 334 ± 3 kJ/mol

* * *

**CS/C(C)=C/S.O=C1[C@H]2C(=S)[C@@H]12**
  CS[C@](C)(C=S)S[C@@H]1[C@@H]2C(=O)[C@H]12   barrier 96 ± 4 kJ/mol

* * *

**O=C(CCCl)O/N=C/c1ccc(C(F)(F)F)cc1**
  N#Cc1ccc(C(F)(F)F)cc1.O=C(O)CCCl   barrier 160 ± 5 kJ/mol

* * *

**CC#CC(=O)N(C)CC**
  C/C=N\C.CC=C=C=O   barrier 244 ± 3 kJ/mol
  C=C.CC#C/C(O)=N/C   barrier 295 ± 3 kJ/mol

* * *

**CC(F)c1ccncc1**
  C=Cc1ccncc1.F   barrier 258 ± 3 kJ/mol
  CC(F)C1=C=CN=CC1   barrier 477 ± 3 kJ/mol

* * *

**CC#CCC(F)C(C)(C)C**
  CC#C/C=C\C(C)(C)C.F   barrier 244 ± 3 kJ/mol
  CC1=CCC(F)C(C)(C)C1   barrier 327 ± 3 kJ/mol

* * *

**C=NOC(=O)CC(=O)O**
  C=NOC(=C)O.O=C=O   barrier 137 ± 3 kJ/mol
  C#N.O=C(O)CC(=O)O   barrier 149 ± 3 kJ/mol
  C=NO/C(O)=C/C(=O)O   barrier 270 ± 3 kJ/mol
  C=NOC(=O)C=C(O)O   barrier 286 ± 3 kJ/mol

* * *

**CC(=O)O/N=C/S(C)(=O)=O**
  CC(=O)O.CS(=O)(=O)C#N   barrier 155 ± 3 kJ/mol

* * *

**CC(=C=O)SC1=CC(C)O1**
  C/C=C/C(=O)SC(C)=C=O   barrier 89 ± 3 kJ/mol
  CC#CO[C@H]1C(=S)O[C@@H]1C   barrier 190 ± 3 kJ/mol
  C=C=C=O.CC1CC(=S)O1   barrier 191 ± 3 kJ/mol
  C[C@H]1C=C([C@]2(C)SC2=O)O1   barrier 220 ± 3 kJ/mol
  CC1=C/C(=[S+]/C(C)=C/[O-])O1   barrier 267 ± 4 kJ/mol